[R]CC=N with hydrogen cyanide (addition): calculated barriers against R (electronic energies, gas phase; relative to separate molecules; lowest routes found; ±0.5 kcal/mol)

R = trifluoromethyl: C#N.N=CCC(F)(F)F → N=C/N=C/CC(F)(F)F

barrier relative to R = H, reaction energy (kcal/mol)
chloro: 0.8, -9.4
methylthio: -0.3, -10.4
ethynyl: 1.1, -9.2
carboxy: 1.3, -9.1
vinyl: -0.6, -10.5
2-oxopropyl: 0.8, -9.4
trifluoromethyl: 1.1, -9.5
H: 0.0, -7.6
(R = H: 51.3 kcal/mol)